Easiest reactions found, calculated (electronic energies, gas phase; products apart, ions in contact; closed-shell steps only; from a machine-learned potential)

Reactions of C/N=C(\COC)CC1(C)C=C1
1. CO/C=C1/C[C@]2(C)C[C@@H]2N1C; barrier 35.0 ± 0.8 kcal/mol, ΔE -39.9 ± 0.8 kcal/mol
2. C=NC(=C)CC1(C)C=C1.CO; barrier 70.0 ± 0.8 kcal/mol, ΔE 13.4 ± 0.8 kcal/mol

Reactions of C=CCO/C(O)=C/Cl
1. C=CCC(Cl)C(=O)O; barrier 21.2 ± 0.6 kcal/mol, ΔE -34.2 ± 0.6 kcal/mol
2. C[C@H]1COC(=O)[C@H]1Cl; barrier 42.4 ± 0.6 kcal/mol, ΔE -42.7 ± 0.6 kcal/mol
3. C=CCO.O=C=CCl; barrier 48.0 ± 0.6 kcal/mol, ΔE 22.4 ± 0.6 kcal/mol

Reactions of C=C(CC)C1=C(O)CO1
1. CC/C(C)=C1\OCC1=O; barrier 26.8 ± 0.4 kcal/mol, ΔE -20.7 ± 0.4 kcal/mol
2. C=C(O)C(=O)C(=C)CC; barrier 29.6 ± 0.4 kcal/mol, ΔE -33.4 ± 0.4 kcal/mol
3. C=C(CC)[C@]12OC[C@H]1O2; barrier 59.0 ± 0.4 kcal/mol, ΔE 10.2 ± 0.4 kcal/mol
4. CC/C(C)=C1/OC=C1O; barrier 73.0 ± 0.5 kcal/mol, ΔE 3.2 ± 0.4 kcal/mol

Reactions of CC(C)C1CN=CCO1
1. C=CN=C.CC(C)C=O; barrier 55.7 ± 0.6 kcal/mol, ΔE 25.9 ± 0.6 kcal/mol
2. CC(C)/C=C/N=C\CO; barrier 75.4 ± 0.6 kcal/mol, ΔE 13.4 ± 0.6 kcal/mol
3. C=CNCC(=O)C(C)C; barrier 81.6 ± 0.6 kcal/mol, ΔE -2.6 ± 0.6 kcal/mol
4. CC(C)/C=C\N=C/CO; barrier 83.2 ± 0.7 kcal/mol, ΔE 13.2 ± 0.6 kcal/mol
5. [C-]#[N+]CC(OC)C(C)C; barrier 88.2 ± 0.7 kcal/mol, ΔE 19.2 ± 0.6 kcal/mol

Reactions of CC=[SH+]
1. C1C[SH+]1; barrier 45.4 ± 0.2 kcal/mol, ΔE 0.9 ± 0.2 kcal/mol
2. CC#[S+].[H][H]; barrier 69.1 ± 2.0 kcal/mol, ΔE 26.3 ± 0.2 kcal/mol
3. C.C#[S+]; barrier 71.1 ± 0.3 kcal/mol, ΔE 32.4 ± 0.2 kcal/mol

Reactions of CC(C)=C(C)/N=C(\C)N
1. CC1=NC(C)(N)C1(C)C; barrier 38.9 ± 0.7 kcal/mol, ΔE 9.1 ± 0.7 kcal/mol
2. C=C(N)/N=C(/C)C(C)C; barrier 44.0 ± 0.6 kcal/mol, ΔE 8.2 ± 0.7 kcal/mol
3. CC(=N)NC(C)=C(C)C; barrier 45.1 ± 0.6 kcal/mol, ΔE 2.9 ± 0.6 kcal/mol
4. C.CC(C)=C(C)N=C=N; barrier 96.2 ± 0.6 kcal/mol, ΔE 19.4 ± 0.6 kcal/mol